Calculated reaction path (gas phase, no zero-point energy; ±0.5 kcal/mol)

CCSC/C=C/N → C=CCN.CC=S

Start (Å)
C 1.307 0.939 -1.738
C 0.886 1.588 -0.430
S -0.867 2.010 -0.344
C -1.596 0.344 -0.245
C -1.176 -0.416 0.964
C -0.444 -1.532 0.893
N -0.087 -2.347 1.967
H 0.786 -0.007 -1.893
H 1.080 1.586 -2.582
H 2.377 0.732 -1.732
H 1.124 0.948 0.420
H 1.405 2.535 -0.285
H -1.360 -0.212 -1.153
H -2.669 0.532 -0.251
H -1.470 -0.018 1.930
H -0.138 -1.915 -0.074
H -0.172 -1.903 2.867
H 0.806 -2.797 1.866

Saddle point (Å), 46.2 kcal/mol above the start
C 1.294 0.703 -1.736
C 0.624 1.288 -0.515
S -0.913 1.955 -0.596
C -2.145 -0.119 -0.098
C -1.399 -0.530 0.967
C -0.062 -0.987 0.764
N 0.687 -1.419 1.894
H 0.573 0.140 -2.328
H 1.694 1.496 -2.366
H 2.119 0.044 -1.459
H 0.392 0.111 0.262
H 1.295 1.716 0.227
H -1.930 -0.485 -1.092
H -3.114 0.335 0.046
H -1.686 -0.222 1.967
H 0.090 -1.626 -0.102
H 0.612 -0.776 2.669
H 1.662 -1.558 1.679

Product (Å), 27.8 kcal/mol from the start
C 1.376 1.271 -2.166
C 0.755 2.034 -1.046
S -0.820 2.350 -0.883
C -2.331 -0.733 0.247
C -1.363 -0.577 1.145
C 0.051 -1.017 0.945
N 0.464 -1.925 2.018
H 0.626 0.944 -2.881
H 2.117 1.894 -2.669
H 1.908 0.404 -1.770
H 0.686 -0.123 0.874
H 1.446 2.388 -0.283
H -2.142 -1.218 -0.701
H -3.334 -0.376 0.431
H -1.583 -0.084 2.087
H 0.130 -1.548 -0.005
H 0.361 -1.465 2.914
H 1.446 -2.151 1.926

Bond lengths, start to saddle to product (Å; atoms in order): C2-H11 1.09, 1.43, 2.89; S3-C4 1.82, 2.46, 3.61; C6-H11 2.97, 1.29, 1.10


C=NOC(F)(S)OC → C=NOC(=S)OC.F (loss of hydrogen fluoride)

Start (Å)
C -0.334 -1.240 -2.374
N -0.353 -0.828 -1.172
O 0.868 -0.189 -0.882
C 0.932 0.176 0.465
F 0.773 -0.953 1.217
S 2.617 0.822 0.603
O 0.052 1.127 0.872
C -1.293 0.733 1.183
H -1.225 -1.738 -2.720
H 0.525 -1.103 -3.021
H 2.375 1.387 1.789
H -1.702 1.569 1.741
H -1.303 -0.164 1.795
H -1.864 0.567 0.274

Saddle point (Å), 38.1 kcal/mol above the start
C -0.296 -1.564 -2.006
N -0.429 -0.581 -1.213
O 0.882 -0.156 -0.829
C 0.925 0.737 0.147
F 1.107 -0.436 1.675
S 2.533 1.344 0.466
O -0.093 1.435 0.524
C -1.343 0.839 0.954
H -1.213 -1.978 -2.396
H 0.671 -1.968 -2.280
H 2.192 0.339 1.513
H -1.704 1.512 1.725
H -1.133 -0.140 1.367
H -2.030 0.786 0.121

Product (Å), 0.2 kcal/mol from the start
C -0.321 -0.953 -2.689
N -0.402 -0.206 -1.666
O 0.847 -0.260 -0.975
C 0.920 0.593 0.073
F 1.257 1.319 3.436
S 2.370 1.231 0.460
O -0.172 0.858 0.749
C -1.176 -0.156 0.962
H -1.199 -0.994 -3.314
H 0.573 -1.516 -2.933
H 1.613 1.421 2.581
H -1.448 -0.061 2.007
H -0.769 -1.144 0.765
H -2.022 0.036 0.313

Bond lengths, start to saddle to product (Å; atoms in order): C4-F5 1.37, 1.93, 3.46; S6-H11 1.34, 1.49, 2.26; F5-H11 2.89, 1.34, 0.93